Computed activation energies (electronic energies, gas phase; relative to separate molecules; closed-shell steps only; ±0.8 kcal/mol)

Start: CN.COP(=O)(OC)OC
- CNP(O)(OC)(OC)OC: Ea = 35 kcal/mol
- CNC.COP(=O)(O)OC: Ea = 57 kcal/mol
- COP(O)(CN)(OC)OC: Ea = 74 kcal/mol

* * *

Start: C=C1CCBO1.FC1=C(CS)P1
- CC1=[O+][BH-](SCC2=C(F)P2)CC1: Ea = 17 kcal/mol
- F[C@]1(CC2=CCBO2)P[C@@H]1CS: Ea = 21 kcal/mol
- C[C@]1([C@]2(CS)P=C2F)CCBO1: Ea = 25 kcal/mol
- C[C@]1([C@@]2(CS)P=C2F)CCBO1: Ea = 26 kcal/mol
- F[C@H]1P[C@]1(CS)CC1=CCBO1: Ea = 27 kcal/mol

* * *

Start: COP(=O)(OC)C(C)CCCN
- COP(O)(OC)=C(C)CCCN: Ea = 68 kcal/mol
- COP1(O)(OC)CC1CCCN: Ea = 71 kcal/mol
- COP1(O)(OC)C(C)CC1CN: Ea = 74 kcal/mol
- C.C/C=C/CCN.COP(=O)=O: Ea = 88 kcal/mol
- C=N.CCC(C)P(=O)(OC)OC: Ea = 105 kcal/mol